[1,2] shift of a group, calculated barrier and reaction energy (gas phase, no zero-point energy; closed-shell steps only)

barrier, reaction energy in kcal/mol
C=NC(=N)CSOBr → C=NC(=N)CS(=O)Br: 9.8 ± 2.1, -34.3 ± 2.1
[SiH3]C12SON1CC2=C=S → O=S1N2CC(=C=S)C21[SiH3]: 18.6 ± 2.1, -37.9 ± 0.6
N#CC(Cl)SCO → N#C[CH-][S+](Cl)CO: 37.1 ± 0.5, +20.2 ± 0.5
O=C1CNC(OP)C1 → O=[PH2]C1CC(=O)CN1: 42.6 ± 0.6, -12.1 ± 0.6
CN(SS)SCCl → [CH2-][S+](Cl)N(C)SS: 43.8 ± 0.5, +29.8 ± 0.5
C=N[Si](C)(Cl)C(C)=O → C=[N+](C(C)=O)[Si-](C)Cl: 51.5 ± 0.6, +33.2 ± 0.6
NC(F)(N=O)/C(Cl)=C/N=O → N/C(=N/[O-])C(F)(Cl)C=[N+]=O: 53.3 ± 2.1, +13.0 ± 2.1
CC(C)[C@]1(SF)CO[C@H]1C → CC(C)[C-]1C(C)OC[S+]1F: 54.1 ± 0.7, +0.6 ± 0.7
CN[C]C1=CC12CCCN2 → CC(=N)C1=CC12CCCN2: 60.8 ± 0.7, -38.3 ± 0.7